Computed activation energies (gas phase, electronic energies; relative to separate molecules)

Start: CB1SC1C=O.CO/N=C1/NS1

| product | barrier (eV) |
|---|---|
| CON(C1=NS1)[C@@H](O)[C@H]1SB1C | 0.80 ± 0.04 |
| CO/N=C1/NC(C=O)B(C)SS1 | 1.55 ± 0.09 |